[1,5] hydrogen shift, calculated (electronic energies, gas phase; closed-shell steps only; ±0.6 kcal/mol)

reaction energy in kcal/mol
C/C=C\C(=O)/C(C)=C(/C)O | C/C=C\C(O)=C(/C)C(C)=O | -0.4
CS(=O)(=O)CC(=N)[O-] | C=S(=O)([O-])CC(N)=O | 10.1
C=C1/C(=N\O)CCN1C(C)=N | CC(=N)N1CCC(N=O)=C1C | 4.8
O=C=C/C=C\N[SiH3] | O=C/C=C\C=N\[SiH3] | 3.7
C#C/C(=C\O)C(O)CF | C=C=C(C=O)C(O)CF | -6.4
ClC1=C2CCC(C2)SN=N1 | ClC1=NNSC2CC=C1C2 | -2.6
CC1=C(F)N=CCC1C | C[C@@H]1C(F)=NC=C[C@@H]1C | -3.1
C=CC#CP(N)O | C=C=[C-]C#P([NH3+])O | 54.6
COCC(C)=C=C=C=S | C=C(C#CC=S)COC | -2.5
CN/C(=C/C=N)OC | C/N=C(/C=C/N)OC | -2.4